Calculated start, saddle point and product (electronic energies, gas phase; ±6 kJ/mol)

BrC1=NOC2=C1S2 → O=C1N=C(Br)C1=S

Reactant (Å):
Br 1.930 1.050 -1.602
C 0.534 0.276 -0.658
N -0.646 0.196 -1.224
O -1.513 -0.340 -0.230
C -0.717 -0.702 0.782
C 0.575 -0.380 0.616
S -0.093 0.013 2.270

Transition state (Å), 65 kJ/mol above it:
Br 2.029 1.151 -1.374
C 0.497 0.293 -0.703
N -0.556 0.315 -1.423
O -1.689 -0.572 -0.072
C -0.792 -0.785 0.751
C 0.499 -0.415 0.578
S 0.082 0.127 2.197

Product (Å), at -336 kJ/mol:
Br 2.267 0.977 -1.175
C 0.680 0.259 -0.607
N -0.247 -0.331 -1.303
O -2.083 -1.038 0.118
C -1.034 -0.530 -0.066
C 0.071 0.173 0.746
S 0.417 0.603 2.240

Changing bonds at start, saddle and product (Å; atoms numbered as listed): N3-O4 1.42, 1.97, 2.43; C5-S7 1.77, 1.92, 2.95; N3-C5 2.20, 2.45, 1.48